Calculated reactions (gas phase, electronic energies; relative to separate molecules; closed-shell steps only; machine-learned potential)

Reactant: C=C(S)C/C(Cl)=C(\C)CCl
Product: C=C(CCl)[C@@]1(Cl)C[C@]1(C)S
Barrier: 189 ± 3 kJ/mol

Reactant: C=C(S)C/C(Cl)=C(\C)CCl
Product: CC(=S)C/C(Cl)=C(\C)CCl
Barrier: 238 ± 3 kJ/mol

Reactant: C=C(S)C/C(Cl)=C(\C)CCl
Product: C=C(S)C=C=C(C)CCl.Cl
Barrier: 287 ± 3 kJ/mol

Reactant: C=C(S)C/C(Cl)=C(\C)CCl
Product: C#CS.C=C(Cl)C(C)CCl
Barrier: 311 ± 3 kJ/mol

Reactant: C=C(S)C/C(Cl)=C(\C)CCl
Product: CC1(S)CC(Cl)=C(CCl)C1
Barrier: 375 ± 3 kJ/mol

Reactant: C[C@@H]1C[C@]2(NO)C[C@](C)(O1)O2
Product: C=C1C[C@](C[C@@H](C)O)(NO)O1
Barrier: 284 ± 3 kJ/mol

Reactant: C[C@@H]1C[C@]2(NO)C[C@](C)(O1)O2
Product: C[C@@H]1CC(=N)O[C@](C)(CO)O1
Barrier: 287 ± 9 kJ/mol

Reactant: CC[C@@]1(N)N(C)[C@@]1(C)Br
Product: CCC(N)(Br)/C(C)=N/C
Barrier: 93 ± 3 kJ/mol

Reactant: CCOCN(CS)[SiH2]CO
Product: CCOC[NH+](C[S-])[SiH2]CO
Barrier: 156 ± 3 kJ/mol

Reactant: CCOCN(CS)[SiH2]CO
Product: CCOCNCS[SiH2]CO
Barrier: 161 ± 3 kJ/mol

Reactant: CCOCN(CS)[SiH2]CO
Product: CCOCN(CS)[SiH](C)O
Barrier: 254 ± 3 kJ/mol

Reactant: CCOCN(CS)[SiH2]CO
Product: C=O.CCOC[N+](=[SiH-])CS.[H][H]
Barrier: 307 ± 3 kJ/mol

Reactant: CCOCN(CS)[SiH2]CO
Product: C=C.OC[SiH2]N(CO)CS
Barrier: 309 ± 3 kJ/mol

Reactant: CN/C=C(/C)CSC
Product: C=C(C)/C=N/C.CS
Barrier: 147 ± 2 kJ/mol

Reactant: CN/C=C(/C)CSC
Product: C=C(C)CNC.C=S
Barrier: 201 ± 2 kJ/mol

Reactant: CN/C=C(/C)CSC
Product: C.CS/C=C(/C)C=N
Barrier: 310 ± 9 kJ/mol

Reactant: CC1(C)C=CC=C=C1O
Product: CC1(C)C=CC=CC1=O
Barrier: 71 ± 2 kJ/mol

Reactant: CC1(C)C=CC=C=C1O
Product: CC1(C)C#CC=CC1O
Barrier: 332 ± 2 kJ/mol

Reactant: CC1(C)C=CC=C=C1O
Product: CC(C)/C=C\C=C=C=O
Barrier: 345 ± 2 kJ/mol

Reactant: C[C@@H]1CN[C@H](O)C[C@H]1C
Product: C[C@H](CN)[C@H](C)CC=O
Barrier: 175 ± 3 kJ/mol

Reactant: C[C@@H]1CN[C@H](O)C[C@H]1C
Product: C[C@@H]1CC=NC[C@H]1C.O
Barrier: 226 ± 3 kJ/mol

Reactant: C[C@@H]1CN[C@H](O)C[C@H]1C
Product: C[C@H](/C=C\O)[C@H](C)CN
Barrier: 311 ± 3 kJ/mol

Reactant: C[C@@H]1CN[C@H](O)C[C@H]1C
Product: CC(C)C(C)CC(=N)O
Barrier: 385 ± 9 kJ/mol

Reactant: C[C@@H]1CN[C@H](O)C[C@H]1C
Product: CC(C)C(C)CNC=O
Barrier: 395 ± 3 kJ/mol

Reactant: C[C@@H]1CN[C@H](O)C[C@H]1C
Product: CC(C)C(C)C/N=C/O
Barrier: 444 ± 3 kJ/mol

Reactant: C=CCBC.CC1CP(C)N1
Product: CBC[C@@H](C)N1[C@H](C)CP1C
Barrier: 246 ± 3 kJ/mol